Computed reactions, easiest found (electronic energies, gas phase; relative to separate molecules; ±0.8 kcal/mol)

Start: C1=CCC=C1.C=Cc1ccc[nH]1

| product | barrier (kcal/mol) | reaction energy (kcal/mol) |
|---|---|---|
| C1=C[C@H]2C[C@@H]1C[C@@H]2c1ccc[nH]1 | 19 | -24 |
| C=CC1=C[C@H]2[C@@H](N1)[C@@H]1C=C[C@H]2C1 | 29 | -7 |
| C1=C[C@H]2CC=C3NC=C[C@@H]3[C@H]2C1 | 30 | -16 |